Calculated relative energies of isomers, kJ/mol (electronic energies, gas phase; best shapes found; from a machine-learned potential, ±1.3 kJ/mol)

O=C1[C@H]2C[C@H](C2)[C@@H]1O < C=CC/C=C(\O)C=O < O=CC(=O)C1CCC1 < O=CC(O)=C1CCC1
0, 3, 19, 23